[R]C(CO)CSC (loss of formaldehyde): calculated barriers against R (gas phase, no zero-point energy; closed-shell steps only; lowest routes found; machine-learned potential, ±0.6 kcal/mol)

R = methoxy: COC(CO)CSC → C=O.COCCSC

barrier, kcal/mol
CSCC(CO)CCO → C=O.CSCCCCO: 95
CSCC(CO)Cc1ccccc1 → C=O.CSCCCc1ccccc1: 93
COCC(CO)CSC → C=O.COCCCSC: 96
CSCC(CO)SC → C=O.CSCCSC: 96
C#CCC(CO)CSC → C#CCCCSC.C=O: 96
COC(CO)CSC → C=O.COCCSC: 96